Loss of ethylene, calculated (gas phase, no zero-point energy; products apart, ions in contact; closed-shell steps only; from a machine-learned potential)

(barrier, reaction energy; eV)
C=CS/C=C/CC → C/C=C\C=S.C=C: 3.39 ± 0.02, 0.85 ± 0.02
O=S([O-])CCCl → C=C.O=S([O-])Cl: 0.62 ± 0.02, -0.41 ± 0.02
CCOC(N)=C=C(CO)OC → C=C.CO/C(=C/C(N)=O)CO: 1.79 ± 0.03, -0.92 ± 0.03
C=CC(C)(N)NC(C)(C)F → C=C.CC(=N)NC(C)(C)F: 3.55 ± 0.03, 0.43 ± 0.03
NCCS(=O)[O-] → C=C.NS(=O)[O-]: 2.93 ± 0.09, 0.54 ± 0.02
CCCCCCSC → C=C.CCCCSC: 4.13 ± 0.09, 1.11 ± 0.02
CCCC=S → C=C.C=CS: 2.20 ± 0.02, 1.22 ± 0.02
CCCOC(CC)N=C=O → C=C.CCCO/C=N/C=O: 3.16 ± 0.03, 1.52 ± 0.03
C=C[C@@](F)(CC)[C@@H](C=N)N=O → C/C=C(\F)C(C=N)N=O.C=C: 2.69 ± 0.04, 1.16 ± 0.03
FCCC(=S)CCl → C=C.FC(=S)CCl: 2.93 ± 0.02, 1.04 ± 0.02
CCOC(C)(CC)SPC → C=C.CCC(C)(O)SPC: 3.10 ± 0.03, 0.77 ± 0.03
CCCS(=O)[O-] → C=C.C=S([O-])O: 3.15 ± 0.02, 2.61 ± 0.02